Calculated reaction path (electronic energies, gas phase; ±2 kJ/mol)

CN1CC(=N)OC1=O → CN1CC(=O)NC1=O ([1,3] shift of a group)

Start (Å)
C -0.96 -1.49 -0.89
N -0.29 -0.30 -0.45
C -0.06 0.04 0.92
C 0.80 1.27 0.79
N 1.29 2.05 1.64
O 1.04 1.48 -0.54
C 0.40 0.51 -1.30
O 0.47 0.46 -2.49
H -2.00 -1.50 -0.55
H -0.46 -2.38 -0.50
H -0.94 -1.51 -1.98
H -0.98 0.26 1.46
H 0.47 -0.75 1.46
H 1.02 1.76 2.58

Saddle point (Å), 314 kJ/mol above the start
C -1.18 -1.40 -0.76
N -0.34 -0.27 -0.34
C 0.36 -0.20 0.97
C 1.32 1.00 0.71
N 0.85 2.20 0.95
O 2.33 0.67 0.06
C -0.04 0.64 -1.17
O 0.09 1.34 -2.06
H -2.01 -1.48 -0.07
H -0.57 -2.31 -0.72
H -1.54 -1.24 -1.77
H -0.39 -0.06 1.74
H 0.90 -1.14 1.09
H 0.01 2.13 1.52

Product (Å), -83 kJ/mol from the start
C -1.38 -1.18 -0.68
N -0.37 -0.27 -0.21
C 0.56 -0.55 0.85
C 1.37 0.73 0.95
N 0.85 1.56 0.00
O 2.28 0.96 1.71
C -0.21 0.99 -0.72
O -0.84 1.52 -1.60
H -2.07 -1.44 0.13
H -0.93 -2.09 -1.06
H -1.93 -0.69 -1.47
H 0.06 -0.75 1.80
H 1.22 -1.39 0.62
H 1.16 2.50 -0.18

Bond lengths, start to saddle to product (Å; atoms in order): O6-C7 1.39, 2.67, 3.48; N5-C7 3.44, 2.78, 1.40


Cc1ccc(CC(=O)/C=C\O)cc1 → Cc1ccc(C/C(O)=C/C=O)cc1 ([1,5] hydrogen shift)

Start (Å)
C 0.15 1.76 1.07
C 1.45 2.05 0.35
O 2.41 2.51 0.97
C 1.53 1.80 -1.08
C 2.66 2.09 -1.76
O 3.75 2.60 -1.22
C -0.43 0.41 0.73
C -1.61 0.30 -0.01
C -2.13 -0.95 -0.34
C -1.49 -2.12 0.07
C -2.07 -3.47 -0.24
C -0.31 -2.00 0.80
C 0.21 -0.76 1.13
H 0.35 1.84 2.14
H -0.55 2.54 0.80
H 0.69 1.37 -1.60
H 2.75 1.92 -2.83
H 3.55 2.70 -0.26
H -2.12 1.19 -0.34
H -3.04 -1.01 -0.91
H -2.72 -3.80 0.57
H -2.68 -3.44 -1.15
H -1.29 -4.22 -0.37
H 0.21 -2.90 1.12
H 1.13 -0.69 1.70

Saddle point (Å), 18 kJ/mol above the start
C 0.20 1.75 1.04
C 1.43 2.03 0.22
O 2.44 2.53 0.83
C 1.49 1.78 -1.16
C 2.69 2.11 -1.80
O 3.68 2.60 -1.18
C -0.41 0.41 0.73
C -1.59 0.30 0.00
C -2.12 -0.95 -0.31
C -1.49 -2.12 0.10
C -2.07 -3.47 -0.21
C -0.30 -2.00 0.83
C 0.23 -0.76 1.14
H 0.49 1.82 2.08
H -0.52 2.55 0.84
H 0.67 1.35 -1.69
H 2.80 1.94 -2.87
H 3.24 2.66 -0.05
H -2.10 1.20 -0.33
H -3.04 -1.01 -0.88
H -2.72 -3.80 0.61
H -2.67 -3.44 -1.11
H -1.29 -4.21 -0.34
H 0.21 -2.90 1.16
H 1.15 -0.69 1.70

Product (Å), 0 kJ/mol from the start
C 0.45 1.56 1.23
C 1.50 2.02 0.27
O 2.10 3.14 0.67
C 1.83 1.40 -0.90
C 2.87 1.95 -1.73
O 3.50 2.98 -1.46
C -0.29 0.32 0.80
C -1.46 0.41 0.05
C -2.12 -0.74 -0.37
C -1.64 -2.01 -0.05
C -2.38 -3.25 -0.47
C -0.47 -2.09 0.71
C 0.19 -0.95 1.13
H 0.94 1.40 2.19
H -0.25 2.39 1.38
H 1.32 0.50 -1.20
H 3.11 1.41 -2.65
H 2.77 3.36 -0.02
H -1.85 1.38 -0.22
H -3.03 -0.65 -0.95
H -3.03 -3.60 0.33
H -3.00 -3.05 -1.34
H -1.69 -4.05 -0.71
H -0.08 -3.07 0.97
H 1.10 -1.04 1.71

Bond lengths, start to saddle to product (Å; atoms in order): O6-H18 0.99, 1.22, 1.66; O3-H18 1.69, 1.19, 0.99


N/C(O)=C/C(=O)CC(=O)O → NC(=O)/C=C(\O)CC(=O)O ([1,5] hydrogen shift)

Start (Å)
C -1.40 1.05 0.17
C 0.04 0.68 0.41
O 0.57 1.03 1.49
C 0.74 -0.05 -0.58
C 2.05 -0.42 -0.33
O 2.66 -0.08 0.78
C -2.34 -0.09 0.43
O -2.05 -1.25 0.54
O -3.62 0.35 0.49
N 2.81 -1.12 -1.19
H -1.67 1.88 0.82
H -1.55 1.37 -0.87
H 0.25 -0.36 -1.49
H 1.96 0.44 1.31
H -4.16 -0.43 0.64
H 2.38 -1.56 -1.98
H 3.69 -1.47 -0.86

Saddle point (Å), 2 kJ/mol above the start
C -1.38 1.05 0.18
C 0.06 0.65 0.37
O 0.62 1.00 1.46
C 0.74 -0.06 -0.62
C 2.06 -0.42 -0.33
O 2.62 -0.07 0.77
C -2.33 -0.09 0.45
O -2.05 -1.25 0.57
O -3.60 0.36 0.51
N 2.82 -1.14 -1.19
H -1.62 1.87 0.86
H -1.56 1.39 -0.84
H 0.25 -0.36 -1.53
H 1.79 0.49 1.30
H -4.16 -0.41 0.66
H 2.39 -1.57 -1.99
H 3.71 -1.47 -0.87

Product (Å), -22 kJ/mol from the start
C -1.40 0.89 0.06
C 0.02 0.50 0.27
O 0.43 0.71 1.52
C 0.81 -0.02 -0.69
C 2.18 -0.39 -0.39
O 2.68 -0.24 0.74
C -2.36 -0.10 0.69
O -2.10 -1.24 0.97
O -3.57 0.45 0.87
N 2.92 -0.91 -1.40
H -1.59 1.87 0.48
H -1.63 0.93 -1.01
H 0.41 -0.16 -1.69
H 1.37 0.40 1.55
H -4.13 -0.24 1.23
H 2.49 -1.19 -2.26
H 3.83 -1.28 -1.17

Bond lengths, start to saddle to product (Å; atoms in order): O6-H14 1.02, 1.13, 1.66; O3-H14 1.53, 1.28, 0.99